NCC1C=CCC1 with 6 partners: lowest calculated barriers found (electronic energies, gas phase; relative to separate molecules; closed-shell steps only; machine-learned potential, ±3 kJ/mol)

dimethylborane: CB(C)[C@H]1CC[C@@H](CN)C1, barrier 20 kJ/mol, ΔE -123 kJ/mol
hydrogen bromide: NC[C@H]1CC[C@H](Br)C1, barrier 123 kJ/mol, ΔE -87 kJ/mol
dimethylamine: CN(C)[C@H]1CC[C@H](CN)C1, barrier 209 kJ/mol, ΔE -80 kJ/mol
hydrazine: NC[C@H]1CCC[C@H]1NN, barrier 211 kJ/mol, ΔE -78 kJ/mol
silane: NC[C@H]1CC[C@@H]([SiH3])C1, barrier 217 kJ/mol, ΔE -113 kJ/mol
ethanol: CCO[C@H]1CCC[C@@H]1CN, barrier 241 kJ/mol, ΔE -66 kJ/mol